Lowest calculated barriers found (electronic energies, gas phase; relative to the pair in contact; products in contact; from a machine-learned potential)

**C=CCCl.C=[N+]([O-])[O-]**
1. C=CCC[N+](=O)[O-].[Cl-]; barrier 14.7 ± 0.6 kcal/mol; ΔE -39.3 ± 0.6 kcal/mol
2. C=CCO[N+](=C)[O-].[Cl-]; barrier 15.1 ± 0.6 kcal/mol; ΔE -12.3 ± 0.6 kcal/mol
3. O=[N+]([O-])CC1CC1.[Cl-]; barrier 23.3 ± 0.6 kcal/mol; ΔE -31.0 ± 0.6 kcal/mol
4. O=NCC(C[O-])CCl; barrier 23.7 ± 0.6 kcal/mol; ΔE -9.1 ± 0.6 kcal/mol
5. C=C[CH-]Cl.C[N+](=O)[O-]; barrier 26.3 ± 0.6 kcal/mol; ΔE +21.9 ± 0.6 kcal/mol
6. C[N+](=O)[O-].[CH2-]/C=C\Cl; barrier 26.9 ± 0.6 kcal/mol; ΔE +18.3 ± 0.6 kcal/mol
7. C=C=C.C[N+](=O)[O-].[Cl-]; barrier 29.3 ± 0.6 kcal/mol; ΔE -7.8 ± 0.6 kcal/mol
8. C=C=C.C=[N+]([O-])O.[Cl-]; barrier 31.2 ± 0.6 kcal/mol; ΔE +4.6 ± 0.6 kcal/mol
9. C=[C-]CCl.C[N+](=O)[O-]; barrier 35.9 ± 0.6 kcal/mol; ΔE +34.4 ± 0.6 kcal/mol

* * *

**C#CCOC(=O)OC.C=C[O-]**
1. C#CCOC([O-])(OC)OC=C; barrier 2.0 ± 0.4 kcal/mol; ΔE +0.1 ± 0.4 kcal/mol
2. C#CCOC=C.COC(=O)[O-]; barrier 52.1 ± 0.4 kcal/mol; ΔE -18.7 ± 0.5 kcal/mol
3. C#CCOC(=O)[O-].C=COC; barrier 56.0 ± 0.5 kcal/mol; ΔE -19.6 ± 0.5 kcal/mol

* * *

**C=C[O-].COC(=O)OCc1ccccc1**
1. C=COC([O-])(OC)OCc1ccccc1; barrier 2.2 ± 0.6 kcal/mol; ΔE -0.1 ± 0.6 kcal/mol
2. C=COCc1ccccc1.COC(=O)[O-]; barrier 48.4 ± 2.1 kcal/mol; ΔE -21.0 ± 0.6 kcal/mol
3. C=COC.O=C([O-])OCc1ccccc1; barrier 55.1 ± 0.6 kcal/mol; ΔE -18.4 ± 0.6 kcal/mol

* * *

**C=C[O-].COC(=O)OCN(C)C**
1. C=COCN(C)C.COC(=O)[O-]; barrier 7.7 ± 0.8 kcal/mol; ΔE -14.0 ± 0.8 kcal/mol
2. C=COC.C=NC.COC(=O)[O-]; barrier 83.1 ± 0.8 kcal/mol; ΔE -1.2 ± 0.9 kcal/mol